Easiest reactions found, calculated (gas phase, electronic energies; reactants and products apart; closed-shell steps only; from a machine-learned potential)

**CC1=C=NCCC[SiH2]1**
  C=CC[SiH2]C(C)C#N   activation energy 172 ± 2 kJ/mol, reaction energy -72 ± 2 kJ/mol
  CC1(C#N)CCC[SiH2]1   activation energy 202 ± 9 kJ/mol, reaction energy -130 ± 2 kJ/mol
  CC12N=C1CCC[SiH2]2   activation energy 257 ± 2 kJ/mol, reaction energy 39 ± 2 kJ/mol
  C=CC[SiH2]C(C)=C=N   activation energy 312 ± 3 kJ/mol, reaction energy 21 ± 2 kJ/mol
  CC#C/N=C/CC[SiH3]   activation energy 353 ± 2 kJ/mol, reaction energy 116 ± 2 kJ/mol


**N=CCC1(S)ONC=CS1**
  N=CC=S.N=CCC(=O)S   activation energy 56 ± 3 kJ/mol, reaction energy -96 ± 3 kJ/mol
  N=CCC12ONC[CH-][S+]1S2   activation energy 143 ± 3 kJ/mol, reaction energy 93 ± 3 kJ/mol
  N=CCC(=S)ON/C=C\S   activation energy 157 ± 3 kJ/mol, reaction energy 12 ± 3 kJ/mol
  N=CCC(=S)ONCC=S   activation energy 171 ± 3 kJ/mol, reaction energy 16 ± 3 kJ/mol
  S[C@@]12CCN[C@@H](C=NO1)S2   activation energy 173 ± 3 kJ/mol, reaction energy -59 ± 3 kJ/mol


**CN(C(O)=S)C(C)(N)F**
  CN(C(=O)S)C(C)(N)F   activation energy 113 ± 3 kJ/mol, reaction energy -8 ± 3 kJ/mol
  CC(=N)N(C)C(O)=S.F   activation energy 161 ± 3 kJ/mol, reaction energy 50 ± 3 kJ/mol
  C/N=C(/O)S.CC(=N)F   activation energy 162 ± 3 kJ/mol, reaction energy 99 ± 3 kJ/mol
  C=C(N)N(C)C(O)=S.F   activation energy 174 ± 3 kJ/mol, reaction energy 72 ± 3 kJ/mol
  C/N=C(/O)S.C=C(N)F   activation energy 218 ± 3 kJ/mol, reaction energy 147 ± 3 kJ/mol


**CC#CN(O)PBr**
  CC#CN=[PH](O)Br   activation energy 167 ± 9 kJ/mol, reaction energy -223 ± 2 kJ/mol
  CC#C/N=P\Br.O   activation energy 172 ± 9 kJ/mol, reaction energy -137 ± 2 kJ/mol
  CC(O)=C=NPBr   activation energy 179 ± 9 kJ/mol, reaction energy -192 ± 2 kJ/mol
  CC(=C=NO)PBr   activation energy 210 ± 3 kJ/mol, reaction energy -55 ± 2 kJ/mol
  C/C=C1\N(O)P1Br   activation energy 281 ± 2 kJ/mol, reaction energy -47 ± 2 kJ/mol


**CC1=C(F)P(C#N)NCC1N**
  C#N.CC1=C(N)CNP=C1F   activation energy 223 ± 3 kJ/mol, reaction energy 105 ± 3 kJ/mol
  C#N.C=C1C(F)=PNCC1N   activation energy 280 ± 4 kJ/mol, reaction energy 125 ± 3 kJ/mol
  CC(/C(F)=P\C#N)=C(\N)CN   activation energy 312 ± 3 kJ/mol, reaction energy 70 ± 3 kJ/mol
  C[C@@]12N[C@@H]1CNP(C#N)[C@H]2F   activation energy 336 ± 3 kJ/mol, reaction energy 59 ± 3 kJ/mol
  CNP(C#N)/C(F)=C(/C)C=N   activation energy 458 ± 4 kJ/mol, reaction energy 63 ± 3 kJ/mol


**C[C@@H]1CCN[C@](C)(CN)C1**
  C/C(=C/C(C)CCN)CN   activation energy 359 ± 3 kJ/mol, reaction energy 81 ± 3 kJ/mol
  C=N.C[C@@H]1CCN[C@@H](C)C1   activation energy 452 ± 3 kJ/mol, reaction energy 103 ± 3 kJ/mol


**C[C@@](O)(F)[C@@]1(O)N[C@@H]1[SiH3]**
  CC(=O)[C@@]1(O)N[C@@H]1[SiH3].F   activation energy 178 ± 3 kJ/mol, reaction energy 33 ± 3 kJ/mol
  C[C@@](O)(F)C(=O)[C@H](N)[SiH3]   activation energy 181 ± 3 kJ/mol, reaction energy -62 ± 3 kJ/mol
  C[C@@](O)(F)C1=N[C@@H]1[SiH3].O   activation energy 280 ± 3 kJ/mol, reaction energy 112 ± 3 kJ/mol
  C=C(F)[C@@]1(O)N[C@@H]1[SiH3].O   activation energy 336 ± 3 kJ/mol, reaction energy 106 ± 3 kJ/mol


**O=C1NOC2=C1C2**
  C=C1C(=O)NC1=O   activation energy 28 ± 2 kJ/mol, reaction energy -453 ± 2 kJ/mol


**FC1(CCl)CN1.O/C=C(\O)S**
  O[C@H](S)[C@H](O)N1C[C@@]1(F)CCl   activation energy 263 ± 3 kJ/mol, reaction energy -69 ± 3 kJ/mol


**C=CC(C(=O)C=O)P1CC1**
  O=C1C(P2CC2)=CCC1O   activation energy 228 ± 3 kJ/mol, reaction energy -82 ± 3 kJ/mol
  C=C[C@@H]1P2CCO[C@]12C=O   activation energy 231 ± 9 kJ/mol, reaction energy -7 ± 3 kJ/mol
  O=C=COC/C=C/P1CC1   activation energy 234 ± 3 kJ/mol, reaction energy 128 ± 3 kJ/mol
  C=C/C(=C1/OC1O)P1CC1   activation energy 259 ± 3 kJ/mol, reaction energy 115 ± 3 kJ/mol
  C=CC(C=O)(C=O)P1CC1   activation energy 280 ± 9 kJ/mol, reaction energy 11 ± 3 kJ/mol


**C#CC12CC(=C)C(=NN1)C2**
  C#CC1=[NH+][N-]C(=C)C(=C)C1   activation energy 112 ± 9 kJ/mol, reaction energy -163 ± 3 kJ/mol
  C#CC12CC(=C)[C-](C1)[NH+]=N2   activation energy 244 ± 9 kJ/mol, reaction energy 17 ± 9 kJ/mol


**C=C(CO)C(C)(F)N(C)CO**
  C=C(CO)/C(C)=N/C.C=O.F   activation energy 113 ± 3 kJ/mol, reaction energy 108 ± 3 kJ/mol
  C=C(CO)C(C)(F)NC.C=O   activation energy 189 ± 3 kJ/mol, reaction energy 62 ± 3 kJ/mol
  C/C(F)=C(\C)CO.C=NCO   activation energy 267 ± 3 kJ/mol, reaction energy 87 ± 3 kJ/mol
  CN1CC=C(CO)C1(C)F.O   activation energy 287 ± 3 kJ/mol, reaction energy -28 ± 3 kJ/mol